Isomers by computed energy, kcal/mol (electronic energies, gas phase; best shapes found; from a machine-learned potential, ±0.7 kcal/mol)

| isomer | energy |
|---|---|
| C[C@H](CO)[C@@](C)(Cl)C(=O)O | 0.0 |
| COC(=O)[C@H](Cl)[C@H](C)CO | 10.4 |
| CO[C@]1(O)OC[C@@H](C)[C@@H]1Cl | 16.9 |
| CO/C(O)=C(/Cl)C(C)CO | 34.3 |

| isomer | energy |
|---|---|
| C[C@]12OC(=N)C=CP1[C@@H]2N | 0.0 |
| CC1=C(N)P=CC=C(N)O1 | 0.4 |
| CC(=O)C(N)/P=C\C#CN | 23.8 |
| C[C@]12OC(N)=C=CP1[C@@H]2N | 38.9 |